Computed activation energies (electronic energies, gas phase; closed-shell steps only)

reactant: COC(=C=O)C(=[CH2:1])[S:2][S:3][CH3:4]
product: COC(=C=O)C([CH3:1])=[S:2].[S:3]=[CH2:4]
bonds: broken S2–S3, C4–H5; formed C1–H5
barrier: 38.3 ± 0.7 kcal/mol

reactant: CSSC(=[CH2:1])[C:2](=C=O)[O:3][CH3:4]
product: CSSC([CH3:1])=[C:2]=C=O.[O:3]=[CH2:4]
bonds: broken C2–O3, C4–H5; formed C1–H5
barrier: 55.9 ± 0.7 kcal/mol

* * *

reactant: CC(C)C(N)(C#N)C[CH:1]1[CH2:2][CH2:3]1
product: CC(C)C(N)(C#N)C[C:1]([CH3:2])=[CH2:3]
bonds: broken C1–H4, C2–C3; formed C2–H4
barrier: 75.7 ± 2.1 kcal/mol

reactant: CC(C)[C:1](C#N)([NH2:2])[CH2:3]C1CC1
product: CC(C)/[C:1](C#N)=[CH:3]/C1CC1.[NH3:2]
bonds: broken C1–N2, C3–H4; formed N2–H4
barrier: 76.0 ± 0.8 kcal/mol

reactant: C[CH:3](C)[C:1](C#N)(CC1CC1)[NH2:2]
product: C[C:3](C)=[C:1](C#N)CC1CC1.[NH3:2]
bonds: broken C1–N2, C3–H4; formed N2–H4
barrier: 77.1 ± 0.8 kcal/mol

reactant: CC(C(N)(C#[N:1])CC1CC1)[CH3:2]
product: C[C@@H]1[C@@](N)(CC2CC2)[C][NH:1][CH2:2]1
bonds: broken C2–H3; formed N1–C2, N1–H3
barrier: 94.0 ± 0.8 kcal/mol

reactant: CC(C)C(N)(C#[N:1])C[CH:2]1CC1
product: CC(C)C1(N)[C][NH:1][C:2]2(CC2)C1
bonds: broken C2–H3; formed N1–C2, N1–H3
barrier: 99.1 ± 0.8 kcal/mol

reactant: CC(C)[C:1](C#N)([NH2:2])[CH2:3]C1CC1
product: C1CC1[CH3:3].CC(C)[C:1](C#N)=[NH:2]
bonds: broken C1–C3, N2–H4; formed C3–H4
barrier: 107.0 ± 0.8 kcal/mol

* * *

reactant: N[CH:1]1C=CN=[CH:2]C1=O
product: N[C:1]1=CC=N[CH2:2]C1=O
bonds: broken C1–H3; formed C2–H3
barrier: 28.9 ± 0.6 kcal/mol

reactant: N[CH:1]1C(=O)C=NC=[CH:2]1
product: N[C:1]1=C([O-])C=[N+]=C[CH2:2]1
bonds: broken C1–H3; formed C2–H3
barrier: 29.2 ± 0.6 kcal/mol

reactant: N[CH:1]1C=CN=C[C:2]1=O
product: N/[CH:1]=C/C=N\C=[C:2]=O
bonds: broken C1–C2
barrier: 34.0 ± 0.6 kcal/mol

reactant: O=C1[CH:2]([NH2:1])C=CN=[CH:3]1
product: O=C1[CH:2]=CC=N[CH:3]1[NH2:1]
bonds: broken N1–C2; formed N1–C3
barrier: 51.5 ± 0.6 kcal/mol

reactant: O=C1C([NH2:1])[CH:2]=CN=[CH:3]1
product: O=C1[C@H]2[NH:1][C@H:2]2C=N[CH2:3]1
bonds: broken N1–H4; formed N1–C2, C3–H4
barrier: 57.4 ± 0.6 kcal/mol

* * *

reactant: BOC/[N:1]=C(\C)C(=O)[CH3:2]
product: BOC/[NH+:1]=C(\C)C([O-])=[CH2:2]
bonds: broken C2–H3; formed N1–H3
barrier: 47.8 ± 0.6 kcal/mol

reactant: BOC/N=C(\C)C([CH3:1])=[O:2]
product: BOC/N=C(\C)C(=[CH2:1])[OH:2]
bonds: broken C1–H3; formed O2–H3
barrier: 72.9 ± 0.6 kcal/mol

reactant: BOC/N=[C:1](\C)[C:2](=O)[CH3:3]
product: BOC/N=[CH:1]\C.O=[C:2]=[CH2:3]
bonds: broken C1–C2, C3–H4; formed C1–H4
barrier: 93.7 ± 0.6 kcal/mol